Calculated relative energies of isomers, kcal/mol (gas phase, electronic energies; best shapes found)

isomer,energy
O=C/C(O)=N\C1=CCC[SiH2]1,0.0
O=C1C(O)=NC12CCC[SiH2]2,1.1 ± 0.7
O=C=C(O)/N=C1\CCC[SiH2]1,21.0 ± 0.7
O=C/C(O)=N\[C@]12C[C@H]1C[SiH2]2,25.7 ± 0.7
O=C=C([O-])/[NH+]=C1\CCC[SiH2]1,36.3 ± 2.1